Calculated reaction energies (gas phase, electronic energies; reactants and products apart; closed-shell steps only; ±0.5 kcal/mol)

CC1CO[CH2:1][O:2][C:3](=O)C1>>CC(CO[CH:1]=[O:2])C[CH:3]=O
broken C1–H4, O2–C3; formed C3–H4
ΔE = +3 kcal/mol

CC1COCOC(=[O:1])[CH2:2]1>>CC1COCOC([OH:1])=[CH:2]1
broken C2–H3; formed O1–H3
ΔE = +20 kcal/mol

C1OC[CH:2]([CH3:1])[CH2:4]C(=[O:3])O1>>C(OC[CH:2]=[CH2:1])OC([OH:3])=[CH2:4]
broken C1–H5, C2–C4; formed O3–H5
ΔE = +42 kcal/mol

C[CH:1]1CC(=O)OC[O:3][CH2:2]1>>C[C:1](CC(=O)OC[OH:3])=[CH2:2]
broken C1–H4, C2–O3; formed O3–H4
ΔE = +2 kcal/mol

CC1CC(=O)[O:4][CH2:3][O:2][CH2:1]1>>CC1CC(=O)[O:4][CH2:1]1.[O:2]=[CH2:3]
broken C1–O2, C3–O4; formed C1–O4
ΔE = +13 kcal/mol

CC1CC(=O)O[CH2:3][O:2][CH2:1]1>>CC(CC(=O)O[CH:3]=[O:2])[CH3:1]
broken C1–O2, C3–H4; formed C1–H4
ΔE = -11 kcal/mol

* * *

C#CC1=C(C)[O:5][O:4]1.C[C:1]1=[C:2]([SiH3])[BH:3]1>>C#CC1=C(C)[O:5][BH:3][O:4]1.C[C:1]#[C:2][SiH3]
broken C1–B3, C2–B3, O4–O5; formed B3–O4, B3–O5
ΔE = -145 kcal/mol